[R]COC(=O)OC with hydroxylamine: calculated barriers for 10 substituents R (gas phase, no zero-point energy; reactants and products apart; closed-shell steps only; lowest routes found; from a machine-learned potential, ±0.8 kcal/mol)

R = oxiranyl: COC(=O)OCC1CO1.NO → CO.O=C(NO)OCC1CO1

| R | barrier (kcal/mol) | reaction energy (kcal/mol) |
|---|---|---|
| methoxycarbonyl | 38.4 | 2.6 |
| carboxy | 40.4 | 2.7 |
| bromo | 41.2 | 5.5 |
| allyl | 43.0 | 2.7 |
| methylthio | 43.3 | 3.4 |
| trimethylsilyl | 43.4 | 2.8 |
| oxiranyl | 43.4 | 2.8 |
| difluoromethyl | 43.8 | 3.2 |
| hydroxymethyl | 44.0 | 3.3 |
| methoxymethyl | 45.5 | 2.8 |